Lowest calculated barriers found (electronic energies, gas phase; products apart; machine-learned potential)

reactant: C#CC1C=C(C)NC1
product: C=C1[C@H]2C(C)=NC[C@@H]12
reaction energy: -3.9 ± 0.6 kcal/mol
barrier: 53.5 ± 0.6 kcal/mol

reactant: C#CC1C=C(C)NC1
product: C#C.CC1=NCC=C1
reaction energy: 14.7 ± 0.6 kcal/mol
barrier: 59.6 ± 0.6 kcal/mol

reactant: C#CC1C=C(C)NC1
product: C#CC1[CH-][NH+]=C(C)C1
reaction energy: 33.4 ± 0.6 kcal/mol
barrier: 61.1 ± 0.6 kcal/mol

reactant: C#CC1C=C(C)NC1
product: C#C[C@H]1C[C@@H]1C(C)=N
reaction energy: 11.0 ± 0.6 kcal/mol
barrier: 74.4 ± 2.1 kcal/mol